CN(C)CCBr with 5 partners: lowest computed barriers found (gas phase, no zero-point energy; relative to the pair in contact; products in contact; machine-learned potential)

- methoxide → COCCN(C)C.[Br-] (barrier 3 ± 1 kcal/mol, reaction energy -49 ± 1 kcal/mol)
- hydroxide → CN(C)CCO.[Br-] (barrier 3 ± 1 kcal/mol, reaction energy -48 ± 1 kcal/mol)
- fluoride → CN(C)CCF.[Br-] (barrier 6 ± 1 kcal/mol, reaction energy -30 ± 1 kcal/mol)
- cyanide → CN(C)CCC#N.[Br-] (barrier 12 ± 1 kcal/mol, reaction energy -43 ± 1 kcal/mol)
- nitronium → C[N+](C)(CCBr)ON=O (barrier 16 ± 2 kcal/mol, reaction energy -19 ± 2 kcal/mol)